Calculated reactions (electronic energies, gas phase; reactants and products apart; closed-shell steps only; from a machine-learned potential)

C=[C:1]1C(N=O)=C(Br)[P:2]1N → C=[C:1]=C(N=O)/C(Br)=[P:2]/N (ring opening): broken C1–P2; Ea = 26.3 ± 2.1 kcal/mol, reaction energy +12.1 ± 2.1 kcal/mol

N[P:4]1C(Br)=C(N=[O:3])[C:2]1=[CH2:1] → N/[P:4]=C(Br)/C(=N/[OH:3])[C:2]#[CH:1] (rearrangement): broken C1–H5, C2–P4; formed O3–H5; Ea = 45.3 ± 2.1 kcal/mol, reaction energy +0.6 ± 2.1 kcal/mol

C=[C:1]1C(N=O)=C(Br)[P:2]1N → C=[C:1]=C(N=O)/C(Br)=[P:2]\N (ring opening): broken C1–P2; Ea = 47.3 ± 2.1 kcal/mol, reaction energy +17.6 ± 2.1 kcal/mol

NP1C(Br)=C(N=[O:2])C1=[CH2:1] → NP1=C(Br)C2=N[O:2][CH2:1]C=12 (ring closure (ring of 5)): formed C1–O2; Ea = 49.1 ± 2.2 kcal/mol, reaction energy +35.0 ± 2.1 kcal/mol

C=C1C(N=O)=[C:1](Br)[P:2]1[NH2:3] → C=C(/C(N=O)=[CH:1]/Br)[P:2]=[NH:3] (rearrangement): broken C1–P2, N3–H4; formed C1–H4; Ea = 62.1 ± 2.1 kcal/mol, reaction energy +12.8 ± 2.1 kcal/mol

C=[C:1]1C(N=O)=C(Br)[P:2]1[NH2:3] → C=[CH:1]/C(N=O)=C(/Br)[P:2]=[NH:3] (rearrangement): broken C1–P2, N3–H4; formed C1–H4; Ea = 80.4 ± 2.1 kcal/mol, reaction energy +12.8 ± 2.1 kcal/mol

---

C=CO[PH:3][OH:4].FP1C[C:1]12C[O:2]2 → C=CO[P:3]=[O:4].FP1C[CH:1]1C[OH:2] (exchange): broken C1–O2, P3–H5, O4–H6; formed C1–H5, O2–H6; Ea = 42.3 ± 0.8 kcal/mol, reaction energy -47.2 ± 0.8 kcal/mol

---

CCC#CC(=[CH2:1])[NH:2]O → CCC#C/C([CH3:1])=[N:2]\O ([1,3] hydrogen shift): broken N2–H3; formed C1–H3; Ea = 54.3 ± 0.6 kcal/mol, reaction energy -14.4 ± 0.6 kcal/mol

CCC#CC(N[OH:2])=[CH2:1] → CCC#C/C(=[NH+]\[O-:2])[CH3:1] ([1,4] hydrogen shift): broken O2–H3; formed C1–H3; Ea = 68.9 ± 2.1 kcal/mol, reaction energy -3.7 ± 0.6 kcal/mol

C=C([C:1]#[C:2]CC)[NH:3][OH:4] → C=C1/[C:1](=[C:2](\CC)[OH:4])[NH:3]1 (rearrangement): broken N3–O4; formed C1–N3, C2–O4; Ea = 71.5 ± 2.1 kcal/mol, reaction energy -17.4 ± 0.6 kcal/mol

C=C(N[OH:3])[C:1]#[C:2]CC → C=C1N[O:3]/[C:1]1=[CH:2]/CC (rearrangement): broken O3–H4; formed C1–O3, C2–H4; Ea = 82.0 ± 0.7 kcal/mol, reaction energy -2.3 ± 0.6 kcal/mol

---

C[CH:1]([NH2:2])[N:3](C)CN → C[CH:1]=[NH:2].C[NH:3]CN (fragmentation): broken C1–N3, N2–H4; formed N3–H4; Ea = 53.5 ± 0.5 kcal/mol, reaction energy +16.0 ± 0.5 kcal/mol

CC(N)[N:1](C)[CH2:2][NH2:3] → CC(N)[NH:1]C.[CH2:2]=[NH:3] (fragmentation): broken N1–C2, N3–H4; formed N1–H4; Ea = 53.8 ± 0.5 kcal/mol, reaction energy +18.6 ± 0.5 kcal/mol

CN(CN)[CH:2]([CH3:1])[NH2:3] → CN(CN)[CH:2]=[CH2:1].[NH3:3] (loss of ammonia): broken C1–H4, C2–N3; formed N3–H4; Ea = 66.4 ± 0.5 kcal/mol, reaction energy +11.8 ± 0.5 kcal/mol

C[CH:1]([NH2:2])[N:3](CN)[CH3:4] → C/[CH:1]=[N:3]/CN.[NH2:2][CH3:4] (loss of methylamine): broken C1–N2, N3–C4; formed N2–C4; Ea = 88.7 ± 0.5 kcal/mol, reaction energy +15.5 ± 0.5 kcal/mol

---

C=[C:1]=[CH:2]C/[CH:3]=[C:4](\Br)C(C)C → C=[C:1]1[C@H:2]2C[C@H:3]2[C@:4]1(Br)C(C)C (rearrangement): formed C1–C4, C2–C3; Ea = 40.3 ± 0.8 kcal/mol, reaction energy -2.3 ± 0.7 kcal/mol

CC(C)/C(Br)=[CH:4]/[CH2:3][CH:2]=C=[CH2:1] → C([CH3:1])#[CH:2].CC(C)C(Br)=[C:4]=[CH2:3] (fragmentation): broken C2–C3, C4–H5; formed C1–H5; Ea = 70.2 ± 0.7 kcal/mol, reaction energy +36.2 ± 0.7 kcal/mol

---

CCO[C@H]1NC([SH:1])=[N:2][C@H]1C → CCO[C@H]1NC(=[S:1])[NH:2][C@H]1C ([1,3] hydrogen shift): broken S1–H3; formed N2–H3; Ea = 29.6 ± 0.7 kcal/mol, reaction energy -13.7 ± 0.7 kcal/mol

CC[O:1][C@@H:2]1[C@H](C)N=C(S)[NH:3]1 → CC1N=C(S)[N:3]=[CH:2]1.CC[OH:1] (loss of ethanol): broken O1–C2, N3–H4; formed O1–H4; Ea = 51.0 ± 0.7 kcal/mol, reaction energy +15.5 ± 0.7 kcal/mol

CCO[C@@H]1[C@H](C)N=C([SH:2])[NH:1]1 → CCO[C@@H]1[C@H](C)[N-]C([SH2+:2])=[N:1]1 ([1,3] hydrogen shift): broken N1–H3; formed S2–H3; Ea = 72.3 ± 0.7 kcal/mol, reaction energy +65.4 ± 0.7 kcal/mol

CCO[C@H]1NC(S)=[N:1][C@H:2]1[CH3:3] → CCOC(NC(S)=[NH:1])[CH:2]=[CH2:3] (rearrangement): broken N1–C2, C3–H4; formed N1–H4; Ea = 76.2 ± 0.8 kcal/mol, reaction energy +15.9 ± 0.7 kcal/mol

C[C@H]1[C@@H:3]([O:2][CH2:1]C)[NH:4]C(S)=[N:5]1 → CC([CH:3]=[O:2])[N:5](C(S)=[NH:4])[CH2:1]C (rearrangement): broken C1–O2, C3–N4; formed C1–N5; Ea = 79.2 ± 0.7 kcal/mol, reaction energy +6.5 ± 0.7 kcal/mol

---

C=C([C@H](N)O)[C@H:1]([Br:2])[CH:3]1CCC1 → C=C(C(N)O)[CH:1]=[C:3]1CCC1.[BrH:2] (loss of hydrogen bromide): broken C1–Br2, C3–H4; formed Br2–H4; Ea = 49.0 ± 0.8 kcal/mol, reaction energy +21.3 ± 0.8 kcal/mol

C=C([C@H](Br)C1CCC1)[C@H:1]([NH2:2])[OH:3] → C=C(C(Br)C1CCC1)[CH:1]=[NH:2].[OH2:3] (loss of water): broken C1–O3, N2–H4; formed O3–H4; Ea = 52.7 ± 0.8 kcal/mol, reaction energy +10.9 ± 0.8 kcal/mol

C=[C:1]([C@H](Br)C1CCC1)[C@@H:2](O)[NH2:3] → C=[CH:1]C(Br)C1CCC1.O[CH:2]=[NH:3] (fragmentation): broken C1–C2, N3–H4; formed C1–H4; Ea = 86.5 ± 2.1 kcal/mol, reaction energy +12.5 ± 0.8 kcal/mol

C=C([C@H](N)O)[C@H:1](Br)[CH:2]1CC[CH2:3]1 → C=C(C(N)O)/[C:1](Br)=[CH:2]/CC[CH3:3] (rearrangement): broken C1–H4, C2–C3; formed C3–H4; Ea = 100.2 ± 0.8 kcal/mol, reaction energy -3.4 ± 0.8 kcal/mol

---

C[C:3]1([O:2][CH3:1])CNCC1=[O:4] → C[C:3]1=C([OH:4])CNC1.[CH2:1]=[O:2] (loss of formaldehyde): broken C1–H5, O2–C3; formed O4–H5; Ea = 56.7 ± 0.6 kcal/mol, reaction energy +19.9 ± 0.7 kcal/mol

COC1(C)CN[CH2:1]C1=[O:2] → COC1(C)CN[CH:1]=C1[OH:2] ([1,3] hydrogen shift): broken C1–H3; formed O2–H3; Ea = 78.8 ± 0.6 kcal/mol, reaction energy +7.5 ± 0.6 kcal/mol

COC1(C)C[NH:1][CH2:2][C:3]1=O → COC(C)(C[N:1]=[CH2:2])[CH:3]=O (rearrangement): broken N1–H4, C2–C3; formed C3–H4; Ea = 90.4 ± 2.1 kcal/mol, reaction energy +16.3 ± 0.6 kcal/mol